Calculated reaction energies (gas phase, electronic energies; products apart; closed-shell steps only; from a machine-learned potential, ±2 kJ/mol)

OC12CN1CC=N2
- OC1=NCC=NC1: reaction energy -113 kJ/mol
- OC1=NC=CNC1: reaction energy -104 kJ/mol
- O=C1CNCC=N1: reaction energy -88 kJ/mol
- OC1=NCCN=C1: reaction energy -102 kJ/mol
- N=CCN1CC1=O: reaction energy 55 kJ/mol

C[C@@H]1S[C@H]1[C@]1(Cl)CC[C@H]1C
- C[C@@H]1CC=C1[C@@H]1S[C@H]1C.Cl: reaction energy 98 kJ/mol
- C/C=C(\S)[C@]1(Cl)CC[C@H]1C: reaction energy 16 kJ/mol
- C[C@@H]1CC/C1=C1/S[C@H]1C.Cl: reaction energy 123 kJ/mol
- C[C@@H]1CC[C@@]1(Cl)[C@@H](C)C=S: reaction energy 21 kJ/mol

CC[C@H]1C=C[C@H](CC(=O)O)C=C1
- CC[C@@H]1C=C[C@H]2CC(=O)O[C@H]2C1: reaction energy -35 kJ/mol
- CCC1=C[C@@H]2[C@@H](CC(=O)O)[C@@H]2C1: reaction energy 38 kJ/mol
- CC[C@@H]1C=C[C@H]2CC(=O)O[C@@H]1C2: reaction energy -18 kJ/mol
- CC[C@@H]1C=C[C@H]2C=C(O)O[C@@H]1C2: reaction energy 69 kJ/mol
- CC[C@H]1C=C[C@H](C)C=C1.O=C=O: reaction energy -19 kJ/mol

CCN(CC=O)SN
- CCN1CC(O)NS1: reaction energy -6 kJ/mol
- C/C=N\SN.C=CO: reaction energy 81 kJ/mol
- CCN(/C=C/O)SN: reaction energy 36 kJ/mol
- C=C.NSNCC=O: reaction energy 90 kJ/mol

CSC1C=CCC=C1
- C1=CCCC=C1.C=S: reaction energy 122 kJ/mol
- CS[C@@H]1[C@@H]2C=CC[C@@H]21: reaction energy 59 kJ/mol
- CSC1=C[C@@H]2C[C@@H]2C1: reaction energy 43 kJ/mol
- C1=C[C@@H]2C[C@H](C1)CS2: reaction energy -55 kJ/mol
- C1=C[C@@H]2SC[C@@H]2CC1: reaction energy -2 kJ/mol

C[C@@H]1C(F)=C[C@@](O)(F)C[C@H]1Cl
- C[C@@H]1C(F)=CC(=O)C[C@H]1Cl.F: reaction energy 20 kJ/mol
- CC1=C(F)C=C(O)CC1Cl.F: reaction energy 63 kJ/mol
- C[C@@H]1C(F)=CC(O)=C[C@H]1Cl.F: reaction energy 79 kJ/mol
- CC1=CCC(O)(F)C=C1F.Cl: reaction energy 66 kJ/mol
- C[C@@H]1C(F)=CC(F)=C[C@H]1Cl.O: reaction energy 87 kJ/mol
- C[C@H]1C[C@](O)(F)C=C(F)[C@@H]1Cl: reaction energy 10 kJ/mol
- C[C@@H]1[C@@H](F)[C@@H]2O[C@]2(F)C[C@H]1Cl: reaction energy 68 kJ/mol